Calculated reaction energies (gas phase, electronic energies; products apart; closed-shell steps only; from a machine-learned potential, ±0.03 eV)

Reactions of CC/C=C(\NC)N(C)COC

| product | reaction energy (eV) |
|---|---|
| C.CC/C=C(\NC)N(C)C=O | -0.78 |
| CC/C(=C/N(C)COC)NC | +0.09 |

* * *

Reactions of CNC1SCCOC1=O

| product | reaction energy (eV) |
|---|---|
| CN[C@H]1O[C@]12OCCS2 | +1.19 |
| C/N=C\C(=O)OCCS | +0.45 |
| C=CSC(NC)C(=O)O | +0.22 |
| C=N.OC1=CSCCO1 | +1.47 |
| CNC1=C(O)OCCS1 | +0.62 |
| CNC(C=O)SCC=O | +0.78 |
| C=COC(=O)C(S)NC | +0.52 |

* * *

Reactions of NNC1OCO1

| product | reaction energy (eV) |
|---|---|
| C=O.NNC=O | -0.43 |

* * *

Reactions of C=C(CC)O[C@H](C)[C@@H]1NO1

| product | reaction energy (eV) |
|---|---|
| C=C(CC)OC(C)C(N)=O | -3.06 |
| C=C(CC)OC(C)/C=[NH+]\[O-] | -0.35 |
| C=CC1NO1.CCC(C)=O | +0.27 |
| C/C=C1/NO1.CCC(C)=O | +0.53 |
| C=C(CC)O/C(C)=C\NO | -0.26 |